Calculated relative energies of isomers, kcal/mol (gas phase, electronic energies; best shapes found; ±0.6 kcal/mol)

CC(C)(C)NC(=S)NN  0.0
CC(C)(C)N/C(S)=N\N  14.9
CC(C)(C)[NH2+]/C([S-])=N/N  18.9
CC(C)(C)/N=C(\[S-])[NH2+]N  25.5
CC1(C)CC(S)(NN)N1  28.3
CC(C)(C)NC1(S)NN1  35.1